Calculated reactions (gas phase, no zero-point energy; relative to separate molecules; machine-learned potential)

reaction, barrier (kJ/mol)
C=C(C)P(C)C.C=CC(=C)OC -> COC1=CCC(C)(P(C)C)CC1 | 128 ± 9
C=C(C)P(C)C.C=CC(=C)OC -> C=C=C(CC(C)(C)P(C)C)OC | 196 ± 4
C[C@@]12C[C@H](F)[C@@H]1[Si@H]2O -> C[C@]1([Si@H](O)F)C=CC1 | 95 ± 2
C[C@@]12C[C@H](F)[C@@H]1[Si@H]2O -> CC1=C[C@@H](F)C[Si@H]1O | 254 ± 3
C[C@@]12C[C@H](F)[C@@H]1[Si@H]2O -> C[C@H]1C[C@H](F)[C@@H]1[SiH]=O | 295 ± 9
C#[N+][O-].C=C/C=C/C(=C)C -> C=C(C)/C=C/C1CC=NO1 | 49 ± 3
C#[N+][O-].C=C/C=C/C(=C)C -> C=C[C@@H]1C=NO[C@H]1C(=C)C | 61 ± 3
C#[N+][O-].C=C/C=C/C(=C)C -> C=C[C@@H]1ON=C[C@H]1C(=C)C | 73 ± 3
C#[N+][O-].C=C/C=C/C(=C)C -> C=C/C=C(\ON=C)C(=C)C | 183 ± 9
C#[N+][O-].C=C/C=C/C(=C)C -> C#N.C=C/C=C/C1(C)CO1 | 243 ± 9
C=C/C=C\[SiH3].c1cc[nH]c1 -> [SiH3]/C=C\[C@@H]1C[C@H]2C=C[C@@H]1N2 | 112 ± 3
C=C/C=C\[SiH3].c1cc[nH]c1 -> [SiH3][C@@H]1C=CC[C@@H]2NC=C[C@H]12 | 137 ± 3
C=C/C=C\[SiH3].c1cc[nH]c1 -> [SiH3][C@@H]1C=CC[C@H]2C=CN[C@@H]12 | 138 ± 3
C=C/C=C\[SiH3].c1cc[nH]c1 -> C=C/C=C\[SiH2]C1C=CCN1 | 165 ± 3
C=C/C=C\[SiH3].c1cc[nH]c1 -> C/C=C\C([SiH3])c1ccc[nH]1 | 167 ± 9
C=C/C=C\[SiH3].c1cc[nH]c1 -> C=C[C@@H](C[SiH3])[C@@H]1C=CN=C1 | 195 ± 3
C=C/C=C\[SiH3].c1cc[nH]c1 -> [SiH3]C/C=C/Cc1ccc[nH]1 | 279 ± 3
C=C/C=C\[SiH3].c1cc[nH]c1 -> C=CCC([SiH3])n1cccc1 | 291 ± 3
C=C/C=C\[SiH3].c1cc[nH]c1 -> [SiH3]C/C=C/Cn1cccc1 | 294 ± 3